Calculated reactions, lowest barriers found (gas phase, electronic energies; closed-shell steps only; ±0.7 kcal/mol)

reaction, barrier, reaction energy (kcal/mol)
COc1ccc(/C=C/C([O-])(OC)OC)cc1 >> CO/C([O-])=C/C(CO)c1ccc(OC)cc1  68  -19